Isomers, calculated energies in kcal/mol (gas phase, electronic energies; best shapes found; ±0.6 kcal/mol)

C/C=C1/CC(P)=C1F  0.0
CC#C/C(F)=C(\C)P  3.6
CC=C=C(F)C(C)=P  5.0
C=C(P)C(F)=C=CC  8.4
C=CC1=C(F)C1(C)P  30.6

CCCCC(=O)Br  0.0
CC(Br)CCC=O  7.5
CCC/C=C(\O)Br  20.4

CC(C)C1=NCCCC1  0.0
CC(C)C1(N)CC=CC1  5.0
C=CCCC(=N)C(C)C  16.4
C=CCCC(N)=C(C)C  19.4

CCCC1=NCCC1  0.0
C=C/C=C(\N)CCC  13.9
C=C/C=C(/N)CCC  14.5
C=CCC(=N)CCC  16.0
C=CC/C(N)=C\CC  19.8
CCCC(=N)C1CC1  20.0
CCCC1=NC(C)C1  20.5
C=CC/C=N/CCC  23.3

C=C/C=C(\N)CC#N  0.0
N#C/C=C(/N)C1CC1  4.3
N#CCC(=N)C1CC1  7.8
N=C(C1CC1)C1C=N1  48.2

CC(=O)C(=N)CBr  0.0
N=C(CBr)CC=O  7.0
N=C(CBr)C1CO1  28.1
N/C(=C/Br)C1CO1  31.2
OCC1N=C1CBr  40.0
OCC1N/C1=C/Br  45.0